Lowest calculated barriers found (gas phase, no zero-point energy; products apart; closed-shell steps only; machine-learned potential)

reaction, reaction energy, barrier (kcal/mol)
O=C1OC[C@H](CO)[C@H]1CO>>C=O.OCC1C=C(O)OC1,44.8 ± 0.4,48.4 ± 0.4
O=C1OC[C@H](CO)[C@H]1CO>>C=C1COC(=O)C1CO.O,12.8 ± 0.4,73.6 ± 0.4
O=C1OC[C@H](CO)[C@H]1CO>>C/C(=C/CO)CO.O=C=O,3.7 ± 0.4,79.8 ± 0.4
O=C1OC[C@H](CO)[C@H]1CO>>O=C=C(CO)C(CO)CO,33.8 ± 0.4,80.7 ± 0.4
O=C1OC[C@H](CO)[C@H]1CO>>OCC1=C(O)OCC1CO,22.3 ± 0.4,83.5 ± 0.4
O=C1OC[C@H](CO)[C@H]1CO>>O=C[C@H](CO)[C@H](C=O)CO,24.3 ± 0.4,84.1 ± 0.4
C[Si](C)(C)C1CCOC1=O>>C[Si](C)(C)OC1=CCCO1,0.7 ± 0.7,40.0 ± 0.7
C[Si](C)(C)C1CCOC1=O>>C[Si](C)(C)C1=C(O)OCC1,21.7 ± 0.7,72.6 ± 0.7
C[Si](C)(C)C1CCOC1=O>>C[Si](C)(C)C(=C=O)CCO,25.8 ± 0.7,77.3 ± 0.7
C[Si](C)(C)C1CCOC1=O>>C.C[Si](C)=C1CCOC1=O,44.9 ± 0.7,79.5 ± 0.7
C[Si](C)(C)C1CCOC1=O>>C[Si](C)(C)C(C=O)CC=O,20.6 ± 0.7,80.9 ± 0.7
C[Si](C)(C)C1CCOC1=O>>C=CC(C(=O)O)[Si](C)(C)C,6.1 ± 0.7,85.1 ± 0.7
C[Si](C)(C)C1CCOC1=O>>C=[Si](C)C.O=C1CCCO1,55.2 ± 0.7,91.1 ± 0.7
C[Si](C)(C)C1CCOC1=O>>C[Si](C)(C)C1CCO1.[C-]#[O+],49.6 ± 0.7,112.7 ± 0.7
C=C[C@H]1COC(=O)[C@@H]1N(C)C>>C=CC1=CC(=O)OC1.CNC,10.4 ± 0.8,58.9 ± 0.8
C=C[C@H]1COC(=O)[C@@H]1N(C)C>>CN1CCC[C@H]2COC(=O)[C@@H]21,-21.6 ± 0.8,105.6 ± 0.8
O=C1OCCC1O>>O[C@]12OCC[C@H]1O2,31.1 ± 0.3,52.6 ± 0.3
O=C1OCCC1O>>O=CCCO.[C-]#[O+],20.7 ± 0.3,61.4 ± 0.3
O=C1OCCC1O>>O=CCC(O)C=O,19.5 ± 0.3,82.0 ± 0.3
O=C1OCCC1O>>C=CC(O)C(=O)O,7.0 ± 0.3,84.5 ± 0.3
O=C1OCCC1O>>O=C=C(O)CCO,39.5 ± 0.3,84.5 ± 0.3
O=C1OCCC1O>>OC1=C(O)OCC1,28.0 ± 0.3,88.2 ± 0.3
O=C1OCCC1O>>CCOC(=O)C=O,11.8 ± 0.3,96.2 ± 0.3
O=C1OCCC1O>>O=C1CCOC1=O.[H][H],30.7 ± 0.3,99.2 ± 0.3
NC(=O)[C@H]1COC(=O)[C@@H]1[C@H]1CO1>>N=C(O)[C@H]1COC(=O)[C@@H]1[C@H]1CO1,13.9 ± 0.8,47.8 ± 0.8
NC(=O)[C@H]1COC(=O)[C@@H]1[C@H]1CO1>>NC(=O)C1COC(=O)/C1=C\CO,-10.6 ± 0.8,60.2 ± 0.8
NC(=O)[C@H]1COC(=O)[C@@H]1[C@H]1CO1>>[NH3+]/C([O-])=C1/COC(=O)[C@@H]1[C@H]1CO1,40.1 ± 0.8,77.6 ± 0.8
NC(=O)[C@H]1COC(=O)[C@@H]1[C@H]1CO1>>NC(=O)[C@@H](CO)C(=C=O)[C@H]1CO1,29.6 ± 0.8,81.4 ± 0.8
NC(=O)[C@H]1COC(=O)[C@@H]1[C@H]1CO1>>O=C1NC(=O)[C@H](C[C@H]2CO2)CO1,0.1 ± 0.8,103.2 ± 0.8
O=C1OCCC1CO>>C=O.OC1=CCCO1,46.9 ± 0.3,49.0 ± 0.3
O=C1OCCC1CO>>O=C1OCC1CCO,17.2 ± 0.3,60.2 ± 0.3
O=C1OCCC1CO>>C=C1CCOC1=O.O,13.7 ± 0.3,65.9 ± 0.3
O=C1OCCC1CO>>O=CCC(C=O)CO,22.7 ± 0.3,80.4 ± 0.3
O=C1OCCC1CO>>OCC1=C(O)OCC1,25.7 ± 0.3,82.8 ± 0.3
O=C1OCCC1CO>>O=C=C(CO)CCO,33.3 ± 0.3,83.2 ± 0.3
O=C1OCCC1CO>>C=CC(CO)C(=O)O,9.7 ± 0.3,83.4 ± 0.3
O=C1OCCC1CO>>C=O.O=C1CCCO1,22.1 ± 0.3,95.3 ± 0.4
O=C1OCCC1CO>>O=C1CC(O)CCO1,2.8 ± 0.3,105.4 ± 0.3